Calculated start, saddle point and product (gas phase, no zero-point energy; ±0.7 kcal/mol)

C=C(CC)C(=O)C#CN=O → CC[C@@]12C[C@]1(C#[N+][O-])C2=O

Start (Å)
C 1.174 -0.379 -0.104
C -0.079 -0.080 0.254
C -0.865 -0.764 1.333
C -0.118 -1.872 2.054
C -0.797 1.014 -0.443
O -1.925 1.352 -0.150
C -0.111 1.709 -1.529
C 0.369 2.284 -2.483
N 1.007 3.114 -3.384
O 0.921 2.781 -4.553
H 1.675 0.160 -0.897
H 1.729 -1.166 0.387
H -1.784 -1.149 0.887
H -1.197 -0.004 2.044
H -0.758 -2.325 2.808
H 0.192 -2.657 1.365
H 0.771 -1.492 2.556

Saddle point (Å), 29.4 kcal/mol above the start
C 1.573 0.393 0.367
C 0.234 0.511 0.622
C -0.741 -0.626 0.737
C -0.175 -1.863 1.421
C -0.321 1.848 0.299
O -1.125 2.569 0.841
C 0.385 1.839 -0.951
C -0.108 1.346 -2.121
N -0.321 0.969 -3.214
O -0.640 0.557 -4.299
H 2.230 1.244 0.416
H 2.029 -0.580 0.226
H -1.091 -0.881 -0.270
H -1.612 -0.256 1.278
H -0.938 -2.636 1.485
H 0.670 -2.279 0.876
H 0.157 -1.627 2.431

Product (Å), -8.3 kcal/mol from the start
C 1.504 0.413 -0.252
C 0.206 0.352 0.483
C -0.643 -0.856 0.699
C -0.166 -1.647 1.914
C -0.208 1.736 0.373
O -0.972 2.549 0.804
C 0.463 1.307 -0.858
C -0.073 1.218 -2.161
N -0.553 1.290 -3.219
O -1.040 1.328 -4.321
H 2.361 0.882 0.213
H 1.739 -0.474 -0.830
H -0.598 -1.482 -0.196
H -1.678 -0.543 0.832
H -0.791 -2.525 2.066
H 0.862 -1.981 1.780
H -0.209 -1.038 2.814

Changing bonds at start, saddle and product (Å; atoms numbered as listed): C1–C7 2.84, 2.29, 1.50; C2–C7 2.53, 2.06, 1.67